Calculated reactions, lowest barriers found (gas phase, no zero-point energy; closed-shell steps only; from a machine-learned potential)

**CCc1ccccn1**

| product | reaction energy (kcal/mol) | barrier (kcal/mol) |
|---|---|---|
| C/C=C1\C=CC=CN1 | +23.4 ± 0.6 | 72.5 ± 0.6 |
| C[C@H]1[C@@H]2C=CC=CN12 | +46.6 ± 0.6 | 85.3 ± 2.1 |
| CCC1=NC=C=CC1 | +75.4 ± 0.6 | 113.1 ± 0.6 |